Calculated reactions, lowest barriers found (electronic energies, gas phase; reactants and products apart; closed-shell steps only)

{"reactant": "C[C@@H]1C[C@](O)(Cl)C1=C=S", "reactions_kcal_mol": [{"product": "CC1CC(=O)C1=C=S.Cl", "reaction_energy": 2, "barrier": 25, "error": 1, "type": "loss of hydrogen chloride"}, {"product": "CC(C#CS)CC(=O)Cl", "reaction_energy": -7, "barrier": 29, "error": 1}, {"product": "CC1C=C(O)C1=C=S.Cl", "reaction_energy": 21, "barrier": 36, "error": 1, "type": "loss of hydrogen chloride"}, {"product": "C=CCC(O)(Cl)C#CS", "reaction_energy": 15, "barrier": 43, "error": 1}, {"product": "CC(C#C[S-])CC(=[OH+])Cl", "reaction_energy": 47, "barrier": 51, "error": 2, "type": "ring opening"}, {"product": "CC(C=C=S)CC(=O)Cl", "reaction_energy": -20, "barrier": 51, "error": 2}]}

{"reactant": "S=C=C1CC[C@@H]2N[C@H]2C1", "reactions_kcal_mol": [{"product": "S=C=C1C[CH-][NH+]=CCC1", "reaction_energy": -11, "barrier": 21, "error": 1, "type": "ring opening"}, {"product": "S=C=C1CC=NCCC1", "reaction_energy": -41, "barrier": 52, "error": 1}]}

{"reactant": "CCC(CF)C(C)C", "reactions_kcal_mol": [{"product": "C=C(CC)C(C)C.F", "reaction_energy": 10, "barrier": 61, "error": 1, "type": "loss of hydrogen fluoride"}]}

{"reactant": "C/C=C(\\C)[C@@](N)(F)[C@H](S)Cl", "reactions_kcal_mol": [{"product": "C/C=C(\\C)C(=N)C(S)Cl.F", "reaction_energy": 14, "barrier": 41, "error": 1, "type": "loss of hydrogen fluoride"}, {"product": "C/C=C(\\C)C(N)(F)C=S.Cl", "reaction_energy": 18, "barrier": 45, "error": 1, "type": "loss of hydrogen chloride"}]}

{"reactant": "NC1(CCF)CCC1", "reactions_kcal_mol": [{"product": "C=CC1(N)CCC1.F", "reaction_energy": 13, "barrier": 61, "error": 1, "type": "loss of hydrogen fluoride"}, {"product": "C=C.C=C(N)CCF", "reaction_energy": 20, "barrier": 64, "error": 2, "type": "retro-[2+2] cycloaddition"}, {"product": "CCCC(=N)CCF", "reaction_energy": -10, "barrier": 87, "error": 1}, {"product": "CCF.N=C1CCC1", "reaction_energy": 18, "barrier": 103, "error": 1}]}

{"reactant": "O=C(O)C(=O)Cl.O=C1NC1CO", "reactions_kcal_mol": [{"product": "O=C(NCCO)OC(=O)C(=O)Cl", "reaction_energy": -46, "barrier": 25, "error": 1}]}

{"reactant": "CC1(N=O)CC1=O", "reactions_kcal_mol": [{"product": "CC1=NOC(=O)C1", "reaction_energy": -67, "barrier": 10, "error": 1, "type": "[1,3] shift of a group"}, {"product": "C/C(C=C=O)=N/O", "reaction_energy": -42, "barrier": 11, "error": 1}, {"product": "C=C([O-])C(C)=[N+]=O", "reaction_energy": 5, "barrier": 22, "error": 2, "type": "ring opening"}]}

{"reactant": "CO[C@@H]1N[C@H]1Cl", "reactions_kcal_mol": [{"product": "COC(Cl)C=N", "reaction_energy": -16, "barrier": 36, "error": 1}, {"product": "COC1C=N1.Cl", "reaction_energy": 23, "barrier": 50, "error": 1, "type": "loss of hydrogen chloride"}, {"product": "CO.ClC1C=N1", "reaction_energy": 26, "barrier": 63, "error": 1, "type": "loss of methanol"}, {"product": "COC/N=C/Cl", "reaction_energy": -12, "barrier": 68, "error": 1}, {"product": "C=[O+][CH-]C(N)Cl", "reaction_energy": 33, "barrier": 77, "error": 2}]}